Calculated reactions and barriers (electronic energies, gas phase; reactants and products apart; closed-shell steps only; ±3 kJ/mol)

reactant: C/N=C/O[PH2:3].F[C:1]1=[CH:2]C1Cl
product: C/N=C/O[PH:3][C@@H:2]1[C@@H](Cl)[C@H:1]1F
bonds: broken P3-H4; formed C1-H4, C2-P3
reaction energy: -222 kJ/mol
barrier: 106 kJ/mol

reactant: F[C:1]1=[CH:2]C1Cl.PO/[CH:4]=N/[CH3:3]
product: F[C@:1]1([C@H:4](N=[CH2:3])OP)[C@H](Cl)[CH2:2]1
bonds: broken C3-H5; formed C1-C4, C2-H5
reaction energy: -169 kJ/mol
barrier: 124 kJ/mol

reactant: CO[C:2]1(/N=[CH:1]/C)C(C)=[N:3]1
product: CO[C:2]1=N[CH:1](C)[N:3]=C1C
bonds: broken C2-N3; formed C1-N3
reaction energy: -208 kJ/mol
barrier: 71 kJ/mol

reactant: CO[C:2]1(/N=[CH:1]/C)N=[C:3]1C
product: CO[C:2]1=N[CH:1](C)[C:3](C)=N1
bonds: broken C2-C3; formed C1-C3
reaction energy: -205 kJ/mol
barrier: 148 kJ/mol

reactant: CO[C:3]1(/[N:2]=[CH:1]/C)N=[C:4]1C
product: CO[C:3]1=N[CH:4]1C.C[C:1]#[N:2]
bonds: broken C1-H5, N2-C3; formed C4-H5
reaction energy: 16 kJ/mol
barrier: 221 kJ/mol

reactant: CC1=N[C:2]1(/N=[CH:1]/C)[O:3][CH3:4]
product: CC1=N[C:2]/1=N\[CH2:1]C.[O:3]=[CH2:4]
bonds: broken C2-O3, C4-H5; formed C1-H5
reaction energy: 100 kJ/mol
barrier: 230 kJ/mol

reactant: C/C=N/[C:1]1([O:2][CH3:3])C(C)=[N:4]1
product: C/C=N/[C:1]1=C(C)[NH:4]1.[O:2]=[CH2:3]
bonds: broken C1-O2, C3-H5; formed N4-H5
reaction energy: 195 kJ/mol
barrier: 263 kJ/mol

reactant: CO[C:3]1(/[N:2]=[CH:1]/C)C(C)=[N:4]1
product: CO[C:3]1=C(C)[NH:4]1.C[C:1]#[N:2]
bonds: broken C1-H5, N2-C3; formed N4-H5
reaction energy: 172 kJ/mol
barrier: 271 kJ/mol

reactant: COc1ccc(CO[CH2:1][CH2:2][O:3]C)cc1
product: COc1ccc(CO[CH:1]=[CH2:2])cc1.C[OH:3]
bonds: broken C1-H4, C2-O3; formed O3-H4
reaction energy: 51 kJ/mol
barrier: 314 kJ/mol

reactant: COC[S:1](=O)([CH3:2])=[O:3].C[N+](=[CH2:4])[O-:5]
product: COC[S:1](=O)[O:3][CH2:4]N(C)[O:5][CH3:2]
bonds: broken S1-C2; formed C2-O5, O3-C4
reaction energy: 11 kJ/mol
barrier: 243 kJ/mol

reactant: C=[N+:3](C)[O-:4].COC[S:1](=O)(=O)[CH3:2]
product: C=[N:3]C.COC[S:1](=O)(=O)[O:4][CH3:2]
bonds: broken S1-C2, N3-O4; formed S1-O4, C2-O4
reaction energy: -121 kJ/mol
barrier: 356 kJ/mol